Calculated reactions (gas phase, no zero-point energy; relative to separate molecules)

reaction, barrier (kcal/mol)
C[C@H]1C=CC(=O)[C@H](C)N1CO >> C=O.C[C@H]1C=CC(=O)[C@H](C)N1  40.1 ± 0.8
C[C@H]1C=CC(=O)[C@H](C)N1CO >> C[C@H]1C[C@H]2OCN1[C@@H](C)C2=O  69.4 ± 0.8
CC(C)(C)N=C=COC1CC1 >> C=C(C)C.N#CCOC1CC1  36.4 ± 0.8
CC(C)(C)N=C=COC1CC1 >> C=CCOC=C=NC(C)(C)C  75.3 ± 0.8
C=C1[C@H](C)[C@@H]2N[C@H]12 >> C=C1[CH-][NH+]=CC1C  30.5 ± 2.1
C=C1[C@H](C)[C@@H]2N[C@H]12 >> C[C@@H]1[C@H]2[C@@H]3N2[C@]13C  81.6 ± 0.5
CS[C@](N)(S)CO[C@@H](C)N >> CS[C@]([NH3+])([S-])CO[C@@H](C)N  29.7 ± 0.7
CS[C@](N)(S)CO[C@@H](C)N >> CC(N)OCC(N)=S.CS  30.6 ± 0.7
CS[C@](N)(S)CO[C@@H](C)N >> CSS[C@@H](N)CO[C@@H](C)N  55.3 ± 0.7
C=C(O)C1=CC1.NCNC1=CN1 >> NCN[C@]12N[C@H]1CC(O)=C1C[C@@H]12  17.1 ± 0.9
CC(=O)/C(N)=C(\C)F >> C=C(F)/C(N)=C(/C)O  34.3 ± 0.6
CC(=O)/C(N)=C(\C)F >> CC1=C(N)C(C)(F)O1  46.6 ± 0.6
CC(=O)/C(N)=C(\C)F >> C[C@@]1(F)C(=N)[C@]1(C)O  52.2 ± 0.6
CC(=O)/C(N)=C(\C)F >> C/C(F)=C1/NC1(C)O  62.9 ± 0.6
CC(=O)/C(N)=C(\C)F >> C=C=C(N)C(C)=O.F  72.2 ± 0.6
CC(=O)/C(N)=C(\C)F >> C/C(F)=C/N.C=C=O  81.8 ± 0.6
CC(=O)/C(N)=C(\C)F >> CC1(O)CC(F)=C1N  94.9 ± 0.6
C=C(CCl)OC.CC#CSNS >> CO/C(=C\Cl)C/C(C)=C/SNS  36.1 ± 0.8
C=C(CCl)OC.CC#CSNS >> C=C=C(SNS)C(C)(CCl)OC  42.0 ± 0.8
C[C@H]1[C@H](N)[C@]1(C)Cl >> C/C=C(\C)C=N.Cl  28.8 ± 0.5
C[C@H]1[C@H](N)[C@]1(C)Cl >> C=CC(C)(Cl)CN  61.8 ± 0.5
C[C@H]1[C@H](N)[C@]1(C)Cl >> C=C1[C@@H](C)[C@@H]1N.Cl  63.2 ± 0.5
C[C@H]1[C@H](N)[C@]1(C)Cl >> CC/C(N)=C(\C)Cl  67.1 ± 0.5
C[C@H]1[C@H](N)[C@]1(C)Cl >> CC1=C(C)C1N.Cl  67.8 ± 0.5
C[C@H]1[C@H](N)[C@]1(C)Cl >> C[C@@H](Cl)[C@@H](C)C=N  85.5 ± 0.5